Isomers by computed energy, kcal/mol (gas phase, electronic energies; best shapes found; from a machine-learned potential)

isomer,energy
N[C@@]12CS[C@@](O)(C1)/C(=C/Cl)O2,0.0
N=C1CSC(O)(/C(O)=C/Cl)C1,3.0 ± 0.8
N=C(CS)CC(=O)/C(O)=C/Cl,5.6 ± 0.8
CSC(O)(CC#N)/C(O)=C/Cl,6.6 ± 0.8
N=C(C=S)C/C(O)=C(/O)CCl,16.3 ± 0.8

isomer,energy
CC(=O)Cc1cccc([O-])c1,0.0
CC(=O)Cc1[c-]c(O)ccc1,34.9 ± 0.4
CC(=O)Cc1cc[c-]c(O)c1,38.6 ± 0.4
CC(=O)Cc1[c-]ccc(O)c1,47.7 ± 0.4

isomer,energy
COB(C)NC(C)=N,0.0
CO/N=C(/C)B(C)N,58.7 ± 0.6
CONC1(C)NB1C,103.9 ± 0.6

isomer,energy
CCC1(N)COCN1,0.0
CC/C(N)=N/COC,3.1 ± 0.6
C=NC(N)(CC)CO,7.2 ± 0.6
CCC(=N)COCN,8.4 ± 0.6
C[CH-]C1([NH3+])COCN1,73.8 ± 0.6
C[CH-]C1(N)COC[NH2+]1,74.2 ± 0.6

isomer,energy
CC/C=C/C(=O)PC,0.0
CC/C=C\C(=O)PC,2.1 ± 0.6
C/C=C/C=C(\O)PC,7.7 ± 0.6
CP[C@@]1(O)C=C[C@@H]1C,22.9 ± 0.6
C/C=C/C=C(\[O-])[PH2+]C,31.1 ± 0.6

isomer,energy
C[C@@H]1CSC(=O)[C@@H](Br)SN1,0.0
CC(N)CSC(=O)C(=S)Br,0.3 ± 0.7
NC1CSC(O)=C(Br)SC1,1.9 ± 0.7
CC(N)/C=[S+]\C(O)=C(/[S-])Br,35.4 ± 2.1